Easiest reactions found, calculated (gas phase, no zero-point energy; reactants and products apart; closed-shell steps only; machine-learned potential)

# CCC1CN1O.O=C=C=C=S

| product | barrier (kcal/mol) | reaction energy (kcal/mol) |
|---|---|---|
| CCC1CN1OC(=O)C=C=S | 39.2 ± 0.8 | -22.1 ± 0.8 |
| CCC1CN1OC(S)=C=C=O | 41.9 ± 0.8 | 0.5 ± 0.8 |
| CCC1CN1OC(=S)C=C=O | 46.1 ± 0.8 | -18.7 ± 0.8 |
| CCC1CC(=C=S)C(=O)N1O | 46.6 ± 0.8 | -52.7 ± 0.8 |
| CCC1CN1OC(=C=S)C=O | 69.8 ± 0.9 | 2.6 ± 0.8 |

# CCN(C)CBO

| product | barrier (kcal/mol) | reaction energy (kcal/mol) |
|---|---|---|
| CB=O.CCNC | 59.7 ± 0.5 | -5.5 ± 0.5 |
| CN(C)CCBO | 70.3 ± 0.5 | 2.5 ± 0.5 |
| C=C.CNCBO | 70.7 ± 0.5 | 26.3 ± 0.5 |
| CC[NH+]1C[BH-](O)C1 | 80.0 ± 0.6 | 27.7 ± 0.5 |

# C/N=C/SN.NCC1(F)C=C1

| product | barrier (kcal/mol) | reaction energy (kcal/mol) |
|---|---|---|
| C=N[C@@H](SN)[C@H]1C[C@@]1(F)CN | 28.4 ± 0.8 | -37.6 ± 0.8 |
| CNC(NCC1(F)C=C1)SN | 54.3 ± 0.9 | -9.6 ± 0.8 |
| NC[C@@]1(F)[C@@H]2[C@@H](SN)NC[C@@H]21 | 67.0 ± 0.9 | -52.2 ± 0.8 |
| CN[C@@H](SN)[C@@H](N)C1(F)C=C1 | 93.0 ± 0.8 | -17.6 ± 0.8 |

# C=CC(=O)C(C)(N=S)C(C)=N

| product | barrier (kcal/mol) | reaction energy (kcal/mol) |
|---|---|---|
| CC(=N)/C(C)=N/SCC=C=O | 19.4 ± 2.1 | -23.7 ± 2.1 |
| C=C=C=O.CC(=N)/C(C)=N/S | 38.3 ± 2.1 | 19.1 ± 2.2 |
| C=C=C(O)C(C)(N=S)C(C)=N | 74.7 ± 2.1 | 23.3 ± 2.1 |

# C=C1CCC(=C)N(C)C1N

| product | barrier (kcal/mol) | reaction energy (kcal/mol) |
|---|---|---|
| CN=C1CCC(=CN)CC1 | 45.9 ± 0.7 | -7.5 ± 0.7 |
| C=NC(=C)CC/C(C)=C/N | 52.1 ± 0.7 | 12.8 ± 0.7 |
| C=C1CCC(C)C(=N)N1C | 84.0 ± 0.7 | -17.4 ± 0.7 |
| C=CCCC(=C)N(C)C=N | 90.0 ± 0.7 | 10.8 ± 0.7 |

# N=C1C(S)=CP1N

| product | barrier (kcal/mol) | reaction energy (kcal/mol) |
|---|---|---|
| N=C=C(S)/C=P/N | 28.3 ± 0.5 | 16.7 ± 0.5 |
| N=C1C(=S)CP1N | 60.0 ± 0.5 | 4.5 ± 0.5 |
| N#C/C(S)=C\PN | 73.1 ± 0.6 | -1.9 ± 0.5 |
| C=C(S)C(=N)P=N | 74.0 ± 2.1 | 17.1 ± 0.5 |
| N#CP(N)/C=C/S | 75.5 ± 0.5 | -9.6 ± 0.5 |